Computed reactions, easiest found (gas phase, electronic energies; products apart; closed-shell steps only)

reaction, barrier, reaction energy (kcal/mol)
BNC(Cl)P(N)NC -> BNC(N)P(Cl)NC | 42.9 ± 0.6 | -4.7 ± 0.6
BNC(Cl)P(N)NC -> BNC(Cl)P=N.CN | 49.5 ± 0.6 | +42.5 ± 0.6
BNC(Cl)P(N)NC -> BNC(Cl)/P=N/C.N | 52.9 ± 0.6 | +35.7 ± 0.6
BNC(Cl)P(N)NC -> BNCCl.CNP=N | 78.4 ± 0.6 | +22.7 ± 0.6
C[C@@H](Br)CC[C@@H](C)NO -> Br.C/C=C/CC(C)NO | 53.2 ± 0.7 | +22.0 ± 0.7
C[C@@H](Br)CC[C@@H](C)NO -> Br.C=CCCC(C)NO | 55.1 ± 0.7 | +24.6 ± 0.7
C[C@@H](Br)CC[C@@H](C)NO -> CC(=N)CCC(C)Br.O | 61.4 ± 0.6 | -30.0 ± 0.6
C[C@@H](Br)CC[C@@H](C)NO -> C[C@@H](Br)CCN[C@@H](C)O | 83.3 ± 0.7 | -30.2 ± 0.6
C[C@@H](Br)CC[C@@H](C)NO -> CN[C@@H](O)CC[C@@H](C)Br | 84.9 ± 0.6 | -28.0 ± 0.6
C[C@@H](Br)CC[C@@H](C)NO -> C.CC(Br)CC/C=N/O | 90.8 ± 2.1 | +7.7 ± 0.6